Calculated reactions (electronic energies, gas phase)

{"reactant": "C[CH+]C(CO)CO", "reactions_kj_mol": [{"product": "CCC(C=[OH+])CO", "barrier": 41, "error": 1, "type": "[1,3] hydrogen shift"}]}

---

{"reactant": "CC(=O)C(O)COP(=O)(O)O", "reactions_kj_mol": [{"product": "CC(=O)C1COP(O)(O)(O)O1", "barrier": 102, "error": 3}, {"product": "C/C(O)=C(\\O)COP(=O)(O)O", "barrier": 151, "error": 3}, {"product": "CC(=O)C(O)C[OH+]P(=O)([O-])O", "barrier": 184, "error": 3}, {"product": "C[C@@]1(O)O[C@@H]1COP(=O)(O)O", "barrier": 234, "error": 3}, {"product": "CC(=O)OP(=O)(O)OCCO", "barrier": 294, "error": 3}, {"product": "C=C(O)C(O)COP(=O)(O)O", "barrier": 302, "error": 3, "type": "[1,3] hydrogen shift"}]}

---

{"reactant": "O=P(O)(O)OCC(O)OC(F)(F)F", "reactions_kj_mol": [{"product": "OP1(O)(O)OCC(OC(F)(F)F)O1", "barrier": 96, "error": 4}, {"product": "O=CCOP(=O)(O)O.OC(F)(F)F", "barrier": 217, "error": 4}]}